Computed reactions, easiest found (gas phase, electronic energies; products apart; machine-learned potential, ±4 kJ/mol)

reaction, barrier, reaction energy (kJ/mol)
OB(O)/C=C/OCc1cccs1 -> C=C1SC=C[C@@H]1[C@H](C=O)B(O)O | 163 | 20
OB(O)/C=C/OCc1cccs1 -> C=C1CC=CS1.O=C=CB(O)O | 222 | 77
OB(O)/C=C/OCc1cccs1 -> C#CB(O)O.OCc1cccs1 | 353 | 125
OB(O)/C=C/OCc1cccs1 -> C=C=CC(=S)CO/C=C/B(O)O | 465 | 197